Substituent effects on [R]C1CCO1 (retro-[2+2] cycloaddition), computed (gas phase, electronic energies; products apart; closed-shell steps only; lowest routes found; ±0.5 kcal/mol)

R = propynyl: CC#CC1CCO1 → C=CC#CC.C=O

barrier relative to R = H, reaction energy (kcal/mol)
- dimethylamino  -29.7  12.0
- amino  -20.9  14.4
- acetamido  -14.7  12.0
- 2-furyl  -14.1  7.4
- 2-thienyl  -13.6  8.3
- 4-aminophenyl  -11.8  9.2
- vinyl  -11.3  7.5
- methoxy  -11.2  15.0
- 4-methoxyphenyl  -10.8  9.2
- methylthio  -10.6  10.4
- propynyl  -10.5  7.1
- 4-fluorophenyl  -9.8  9.4
- isopropenyl  -9.6  8.0
- 4-cyanophenyl  -9.5  9.5
- 4-chlorophenyl  -9.0  9.3
- phenyl  -8.8  9.4
- 4-pyridyl  -8.5  9.4
- 4-(trifluoromethyl)phenyl  -8.4  9.5
- dimethylphosphino  -8.2  10.6
- phenoxy  -7.5  17.7
- acetyl  -7.5  8.9
- cyano  -7.5  6.9
- methoxycarbonyl  -7.0  7.0
- hydroxy  -6.6  15.6
- dihydroxyboryl  -5.9  9.2
- trimethylsilyl  -5.5  6.4
- carboxy  -5.1  9.0
- acetoxy  -3.6  16.0
- cyclopropyl  -3.5  11.3
- hydroxymethyl  -3.2  14.6
- carbamoyl  -2.2  12.5
- aminomethyl  -2.2  13.1
- allyl  -1.3  12.6
- cyclobutyl  -1.2  12.6
- benzyl  -1.2  13.1
- isopropyl  -0.7  13.0
- methoxymethyl  -0.6  12.5
- tert-butyl  -0.5  13.0
- methyl  -0.4  12.0
- oxiranyl  -0.3  10.9
- H  0.0  9.3
- 2-hydroxyethyl  0.6  13.2
- chloromethyl  1.2  12.8
- propargyl  1.3  12.8
- fluoromethyl  1.3  12.5
- chloro  1.6  14.4
- methylsulfonyl  2.2  13.6
- carboxymethyl  2.5  12.7
- cyanomethyl  3.6  12.6
- difluoromethyl  3.7  12.2
- trifluoromethoxy  3.9  17.1
- fluoro  6.4  19.3
(R = H: 64.4 kcal/mol)